Calculated reactions, lowest barriers found (gas phase, no zero-point energy; reactants and products apart; closed-shell steps only)

C=CCCCNOC
* C=CCCC=N.CO, ΔE -21.0 ± 0.6 kcal/mol; activation energy 59.5 ± 0.6 kcal/mol
* C=CCC=C.CON, ΔE 21.2 ± 0.6 kcal/mol; activation energy 77.6 ± 0.6 kcal/mol
* C=CCCNCOC, ΔE -29.6 ± 0.6 kcal/mol; activation energy 87.0 ± 0.7 kcal/mol

---

C[C@H]1C=C[C@H](Br)O1
* Br.Cc1ccco1, ΔE 2.4 ± 0.5 kcal/mol; activation energy 25.4 ± 0.5 kcal/mol
* C[C@@H]1OC=C[C@H]1Br, ΔE -0.3 ± 0.5 kcal/mol; activation energy 30.9 ± 0.5 kcal/mol
* C/C=C/C(Br)C=O, ΔE 5.4 ± 0.5 kcal/mol; activation energy 43.6 ± 0.5 kcal/mol
* C=C/C=C\C(O)Br, ΔE 12.2 ± 0.5 kcal/mol; activation energy 68.2 ± 0.5 kcal/mol
* Brc1ccco1.C, ΔE 11.1 ± 0.5 kcal/mol; activation energy 81.0 ± 0.5 kcal/mol

---

CN1CC1C(=O)ON
* C=NC/C=C(\O)ON, ΔE 8.7 ± 0.6 kcal/mol; activation energy 46.8 ± 0.6 kcal/mol
* CN1C[C@H]1[C@@]1(O)NO1, ΔE 17.9 ± 0.6 kcal/mol; activation energy 70.2 ± 0.6 kcal/mol
* C=NC/C=C(/O)ON, ΔE 11.3 ± 0.6 kcal/mol; activation energy 75.2 ± 0.6 kcal/mol

---

C=CC(C)(F)CCF
* C=C/C(C)=C/CF.F, ΔE 13.1 ± 0.6 kcal/mol; activation energy 56.4 ± 0.6 kcal/mol
* C=CC(=C)CCF.F, ΔE 13.3 ± 0.6 kcal/mol; activation energy 56.6 ± 0.6 kcal/mol
* C=C/C(C)=C\CF.F, ΔE 13.4 ± 0.6 kcal/mol; activation energy 60.0 ± 0.6 kcal/mol
* C/C=C(/C)F.C=CF, ΔE 22.9 ± 0.6 kcal/mol; activation energy 62.8 ± 0.6 kcal/mol
* C/C(=C\CF)CCF, ΔE 4.7 ± 0.6 kcal/mol; activation energy 63.5 ± 0.6 kcal/mol
* C=CC(C)(F)C=C.F, ΔE 14.3 ± 0.6 kcal/mol; activation energy 64.2 ± 0.6 kcal/mol
* C=C=C(C)CCF.F, ΔE 25.7 ± 0.6 kcal/mol; activation energy 68.6 ± 0.6 kcal/mol

---

CC(=O)C(=O)N1CC1O
* CC(=O)/C(O)=N/CC=O, ΔE -8.2 ± 0.6 kcal/mol; activation energy 13.9 ± 0.6 kcal/mol
* CC(=O)C1=NCC(O)O1, ΔE -19.9 ± 0.6 kcal/mol; activation energy 31.0 ± 0.6 kcal/mol
* CC(=O)/C(O)=N/C=C/O, ΔE -2.9 ± 0.6 kcal/mol; activation energy 41.1 ± 0.6 kcal/mol
* C=C(O)C(=O)N1CC1O, ΔE 5.8 ± 0.6 kcal/mol; activation energy 71.4 ± 0.6 kcal/mol

---

C=C(O)C1NN1.CNC=S
* CNC(S)CC(=O)C1NN1, ΔE -11.2 ± 0.7 kcal/mol; activation energy 28.9 ± 0.7 kcal/mol
* C/N=C\SCC(O)C1NN1, ΔE -4.8 ± 0.7 kcal/mol; activation energy 59.8 ± 0.7 kcal/mol

---

C=CN=C(O)O.CNNCO
* C/C=N\C(O)(O)N(CO)NC, ΔE -10.3 ± 0.8 kcal/mol; activation energy 25.5 ± 0.8 kcal/mol

---

C[C@]1(O)CCC[C@@H](C#N)C1=O
* C[C@@]12CCC[C@@H](C(=N)O1)C2=O, ΔE 0.3 ± 0.8 kcal/mol; activation energy 69.7 ± 0.8 kcal/mol
* CC1(O)CCCC(C#N)=C1O, ΔE 2.5 ± 0.8 kcal/mol; activation energy 72.8 ± 0.8 kcal/mol
* C[C@]1(O)CCC[C@]1(C#N)C=O, ΔE 10.1 ± 0.8 kcal/mol; activation energy 76.9 ± 2.1 kcal/mol
* CCCC(C#N)C(=O)C(C)=O, ΔE 12.4 ± 0.8 kcal/mol; activation energy 94.4 ± 0.8 kcal/mol
* C.N#CC1CCCC(=O)C1=O, ΔE 20.1 ± 0.8 kcal/mol; activation energy 97.9 ± 0.8 kcal/mol
* CC(=O)CCCC(C#N)C=O, ΔE 13.9 ± 0.8 kcal/mol; activation energy 102.0 ± 0.8 kcal/mol